[R]C1CCC1: calculated barriers for 6 substituents R (electronic energies, gas phase; closed-shell steps only; lowest routes found)

R = phenoxy: c1ccc(OC2CCC2)cc1 → CC/C=C/Oc1ccccc1

| R | barrier (kcal/mol) | reaction energy (kcal/mol) |
|---|---|---|
| 4-cyanophenyl | 69.4 ± 2.2 | -7.3 ± 0.8 |
| amino | 73.1 ± 2.0 | -7.2 ± 0.3 |
| ethyl | 78.0 ± 2.0 | -5.1 ± 0.2 |
| phenoxy | 80.0 ± 2.1 | -2.8 ± 0.4 |
| trifluoromethoxy | 80.5 ± 2.1 | -1.3 ± 0.6 |
| fluoro | 81.0 ± 2.0 | -1.4 ± 0.3 |